Isomers, calculated energies in eV (gas phase, no zero-point energy; best shapes found; machine-learned potential)

CC(S)(SN)N1CCCOC1 < C/C(=N\COCCCS)SN < CC([S-])(SN)[NH+]1CCCOC1
0.00, 0.16 ± 0.03, 0.55 ± 0.03

CNCOC(=O)C(C)C < CN1COC(O)C1(C)C < C=C(C)C(O)OCNC
0.00, 0.66 ± 0.03, 1.24 ± 0.03

S=C1CCNC=N1 < SC1=NC=NCC1 < SC1=CCNC=N1 < C=N/C=N\C(C)=S < C=N/C=N\C(=C)S < C1N=C2SC2CN1 < C1CC2=NC(N1)S2
0.00, 0.20 ± 0.02, 0.32 ± 0.02, 1.03 ± 0.02, 1.50 ± 0.02, 1.57 ± 0.02, 2.89 ± 0.02

C[C@@H]1NC=N[C@@H](O)[C@@]1(C)O < C[C@H](NC=N)[C@](C)(O)C=O < C[C@H](/N=C/N)[C@](C)(O)C=O < C[C@@H]1N(C=N)[C@@H](O)[C@@]1(C)O < C[C-]([OH2+])C(C)N(C=N)C=O
0.00, 0.37 ± 0.03, 0.40 ± 0.03, 0.75 ± 0.03, 3.23 ± 0.03

C#CC1=C(C)C(Cl)=C(N)C1 < C#CC1C=C(N)C(Cl)=C1C < C#CC1=CC(N)C(Cl)=C1C < C#CC1=C(C)[C@@]2(Cl)N[C@H]2C1
0.00, 0.33 ± 0.03, 0.43 ± 0.03, 0.94 ± 0.03

COC(OC(C)=O)C(C)=S < C=C(S)C(OC)OC(C)=O < CO/C(OC(C)=O)=C(/C)S < COC1=C(C)SC(C)(O)O1 < CO/C=C(\C)SOC(C)=O < C=C1O[C@@H](OC)[C@@](C)(S)O1 < C=C([S-])C(OC)OC(C)=[OH+]
0.00, 0.15 ± 0.03, 0.20 ± 0.03, 0.25 ± 0.03, 0.58 ± 0.03, 0.63 ± 0.03, 2.00 ± 0.03

CC#C[C@H]1C(C)=CO[C@]1(O)F < C=C1CO[C@](O)(F)[C@H]1C#CC < C=C=C1CC1(C)COC(=O)F < C=C=C1[C@@H]2[C@@](O)(F)OC[C@]12C < C=C=C1[C@H](C(=O)F)[C@]1(C)CO < CC1=C2[C@H]1[C@]2(C)COC(=O)F
0.00, 0.21 ± 0.03, 0.62 ± 0.03, 0.72 ± 0.03, 0.77 ± 0.03, 1.72 ± 0.03

CC1=CC=CCO1 < C=C/C=C\C(C)=O < C=C1C=CCCO1 < C=C/C=C\C(=C)O < C#C/C=C\CCO
0.00, 0.04 ± 0.01, 0.07 ± 0.01, 0.49 ± 0.01, 1.37 ± 0.01

C=CC(O)C(=O)C(=C)C < C[C@@H]1[C@H](O)C(=O)C12CC2 < C=CC(O)C(O)=C1CC1 < C=CC1[OH+]C(CC)=C1[O-]
0.00, 0.46 ± 0.02, 1.38 ± 0.02, 2.89 ± 0.02

C=NCNC=O < C1=NCNCO1 < [C-]#[N+]CNCO
0.00, 0.07 ± 0.02, 0.98 ± 0.02